Easiest reactions found, calculated (electronic energies, gas phase; reactants and products apart; closed-shell steps only)

From O=C(Cl)C1([SiH3])C=C1CBr
  O=C=C1C=C1CBr.[SiH3]Cl   barrier 158 ± 3 kJ/mol, ΔE = 105 ± 3 kJ/mol
  O/C(Cl)=C(\[SiH3])C=C=CBr   barrier 252 ± 3 kJ/mol, ΔE = 0 ± 3 kJ/mol
  O[C@]1(Cl)[C@@H]2/C(=C/Br)[C@@]21[SiH3]   barrier 256 ± 3 kJ/mol, ΔE = 83 ± 3 kJ/mol
From C=C(CC)[C@H]1C[C@@H]1N
  CCC1=CC(N)CC1   barrier 248 ± 9 kJ/mol, ΔE = -106 ± 2 kJ/mol  ([1,3] shift of a group)
  C=C(/C=C(/C)N)CC   barrier 276 ± 9 kJ/mol, ΔE = -66 ± 2 kJ/mol
  C=C(CC)CCC=N   barrier 340 ± 2 kJ/mol, ΔE = -50 ± 2 kJ/mol
From CC(=O)C(=S)C#CCC=O
  CC(=O)C(S)=C=C=CC=O   barrier 215 ± 3 kJ/mol, ΔE = 7 ± 3 kJ/mol  ([1,5] hydrogen shift)
  CC(=O)C(=S)c1ccco1   barrier 231 ± 3 kJ/mol, ΔE = -154 ± 3 kJ/mol
  C=C=C=C(SC=O)C(C)=O   barrier 248 ± 3 kJ/mol, ΔE = 9 ± 3 kJ/mol  ([1,5] shift of a group)
  CC(=O)C(=S)C1=C=CCO1   barrier 274 ± 3 kJ/mol, ΔE = 148 ± 9 kJ/mol
  C=C=O.O=CCC=C=C=S   barrier 283 ± 3 kJ/mol, ΔE = 115 ± 3 kJ/mol  (loss of ketene)
  C=C(O)C(=S)C#CCC=O   barrier 295 ± 3 kJ/mol, ΔE = 11 ± 3 kJ/mol  ([1,3] hydrogen shift)
  CC(=O)C1=C=CCC(=O)S1   barrier 314 ± 3 kJ/mol, ΔE = -38 ± 3 kJ/mol
From C=N/C(SC)=C(\Br)NC
  CNC1(Br)CN=C1SC   barrier 162 ± 3 kJ/mol, ΔE = -11 ± 3 kJ/mol  (ring closure (ring of 4))
  Br.C=NC(=C=NC)SC   barrier 166 ± 3 kJ/mol, ΔE = 103 ± 3 kJ/mol  (loss of hydrogen bromide)
  C=[S+]/C([N-]C)=C(/Br)NC   barrier 213 ± 9 kJ/mol, ΔE = 193 ± 9 kJ/mol  ([1,5] hydrogen shift)
  C=NC(C)(S)/C(Br)=N/C   barrier 254 ± 3 kJ/mol, ΔE = -19 ± 3 kJ/mol
  C=NC(SC)/C(Br)=[NH+]/[CH2-]   barrier 333 ± 3 kJ/mol, ΔE = 127 ± 3 kJ/mol  ([1,4] hydrogen shift)
From C/C=N/C1CC1(C)C
  C=C(C)C/C=N/CC   barrier 211 ± 2 kJ/mol, ΔE = -15 ± 2 kJ/mol
  C/C=N/C=C/C(C)C   barrier 261 ± 9 kJ/mol, ΔE = -29 ± 2 kJ/mol
  C/C=N/C(C)=C(C)C   barrier 298 ± 2 kJ/mol, ΔE = -32 ± 2 kJ/mol
  C=C(C)C(C)/N=C/C   barrier 323 ± 2 kJ/mol, ΔE = -23 ± 2 kJ/mol
From COCC(=S)S
  CO.S=C1CS1   barrier 138 ± 2 kJ/mol, ΔE = 91 ± 2 kJ/mol  (loss of methanol)
  C=C(S)S.C=O   barrier 215 ± 2 kJ/mol, ΔE = 76 ± 2 kJ/mol  (loss of formaldehyde)
  COC=C(S)S   barrier 232 ± 2 kJ/mol, ΔE = 23 ± 2 kJ/mol
  CSC(=S)CO   barrier 269 ± 2 kJ/mol, ΔE = -57 ± 2 kJ/mol
  C=C(S)SOC   barrier 297 ± 2 kJ/mol, ΔE = 61 ± 2 kJ/mol  ([1,3] shift of a group)
  COC.S=C=S   barrier 317 ± 9 kJ/mol, ΔE = -10 ± 2 kJ/mol
  S=C=S.[CH2-][OH+]C   barrier 331 ± 2 kJ/mol, ΔE = 342 ± 2 kJ/mol
From C=C(C)CCOCS
  C=C(C)CCO.C=S   barrier 170 ± 2 kJ/mol, ΔE = 76 ± 2 kJ/mol
  CC1CCOCSC1   barrier 253 ± 2 kJ/mol, ΔE = -63 ± 2 kJ/mol
  C=CC(=C)C.OCS   barrier 294 ± 2 kJ/mol, ΔE = 50 ± 2 kJ/mol
  C=C(C)CCS.C=O   barrier 330 ± 2 kJ/mol, ΔE = 45 ± 2 kJ/mol  (loss of formaldehyde)
  C=C(C)CC=O.CS   barrier 336 ± 2 kJ/mol, ΔE = 19 ± 2 kJ/mol  (loss of methanethiol)
  C[C@H]1C[C@H]1COCS   barrier 342 ± 9 kJ/mol, ΔE = 34 ± 2 kJ/mol
From CC1C(=O)NCON1C
  CC1C(O)=NCON1C   barrier 186 ± 3 kJ/mol, ΔE = 33 ± 3 kJ/mol  ([1,3] hydrogen shift)
  C=NC(C)C(=O)NCO   barrier 241 ± 3 kJ/mol, ΔE = -117 ± 3 kJ/mol
  CC1=C(O)NCON1C   barrier 296 ± 3 kJ/mol, ΔE = 102 ± 3 kJ/mol  ([1,3] hydrogen shift)
  C=NC(=O)C(C)N(C)O   barrier 306 ± 3 kJ/mol, ΔE = 92 ± 3 kJ/mol
  CN(C)C1OCNC1=O   barrier 333 ± 3 kJ/mol, ΔE = -89 ± 3 kJ/mol
  CC(C=O)N(C)OC=N   barrier 354 ± 3 kJ/mol, ΔE = 97 ± 3 kJ/mol
From C=CC[C@H]1S[C@@H]2O[C@@H](C)[C@H]12
  C=CC/C=C/C(C)OC=S   barrier 202 ± 9 kJ/mol, ΔE = -35 ± 3 kJ/mol
  C=CCC(/C=C/C)SC=O   barrier 224 ± 3 kJ/mol, ΔE = -76 ± 3 kJ/mol
  C=CCC1C=CS1.CC=O   barrier 227 ± 3 kJ/mol, ΔE = 48 ± 3 kJ/mol  (retro-[2+2] cycloaddition)
  C=C/C=C/[C@H]1[C@H](C)O[C@H]1S   barrier 240 ± 9 kJ/mol, ΔE = -4 ± 3 kJ/mol
From S[C@H]1[C@@H]2CO[C@H]1C2
  S=CC1CCCO1   barrier 264 ± 2 kJ/mol, ΔE = -62 ± 2 kJ/mol
  SCC1C[C]OC1   barrier 273 ± 2 kJ/mol, ΔE = 96 ± 2 kJ/mol
From CCC(C)(SN=S)/C(N)=N/O
  CC/C(C)=C(\N)N(O)SN=S   barrier 131 ± 9 kJ/mol, ΔE = 107 ± 9 kJ/mol  ([3,3] sigmatropic shift)
  C=C(CC)/C(N)=N/O.S=NS   barrier 194 ± 9 kJ/mol, ΔE = 111 ± 9 kJ/mol
  CCC1(C)SN(S)N(O)C1=N   barrier 212 ± 9 kJ/mol, ΔE = 83 ± 9 kJ/mol
  CC1(/C(N)=N/O)CC/S1=N\S   barrier 236 ± 9 kJ/mol, ΔE = 90 ± 9 kJ/mol
  C/C(SN=S)=C(/N)NO.C=C   barrier 272 ± 9 kJ/mol, ΔE = 197 ± 9 kJ/mol  (loss of ethylene)
From CBCONC.N#CN=C=O
  CNOCB(C)/N=C/N=C=O   barrier 40 ± 3 kJ/mol, ΔE = -198 ± 3 kJ/mol  (addition)
  CNOCB(C)N=C=NC=O   barrier 40 ± 3 kJ/mol, ΔE = -173 ± 3 kJ/mol  (addition)